Calculated reactions and barriers (gas phase, no zero-point energy; reactants and products apart)

C1C[CH:2]=[CH:1]1.F[B:3](F)[F:4]>>F[B:3](F)[C@@H:1]1CC[C@@H:2]1[F:4]
broken B3–F4; formed C1–B3, C2–F4
energy change 10.8 ± 0.6 kcal/mol, barrier 32.2 ± 0.6 kcal/mol

C1=[CH:1]CC1.F[B:2](F)[F:3]>>F[B:2](F)[C:1]1=CCC1.[FH:3]
broken C1–H4, B2–F3; formed C1–B2, H4–F3
energy change 26.2 ± 0.6 kcal/mol, barrier 51.3 ± 0.6 kcal/mol

C1=C[CH2:1]C1.F[B:2](F)[F:3]>>F[B:2](F)[CH:1]1C=CC1.[FH:3]
broken C1–H4, B2–F3; formed C1–B2, H4–F3
energy change 30.7 ± 0.6 kcal/mol, barrier 59.5 ± 0.6 kcal/mol

CC(C)(C)[C:2]1=[CH:1]CC1.F[B:3](F)[F:4]>>CC(C)(C)[C@:2]1([F:4])CC[C@H:1]1[B:3](F)F
broken B3–F4; formed C1–B3, C2–F4
energy change 10.5 ± 0.8 kcal/mol, barrier 25.7 ± 0.8 kcal/mol

C1=[CH:3]C[CH:4]=C1.C1C[CH:2]=[CH:1]1>>C1=C[C@H:4]2C[C@@H:3]1[C@@H:2]1CC[C@@H:1]12
formed C1–C4, C2–C3
energy change -33.7 ± 0.4 kcal/mol, barrier 18.2 ± 0.4 kcal/mol

C1=C[CH:4]=C[CH2:3]1.C1C[CH:2]=[CH:1]1>>C1=C[CH:4]([CH:1]2CC[CH2:2]2)C=[CH:3]1
broken C3–H5; formed C1–C4, C2–H5
energy change -28.7 ± 0.4 kcal/mol, barrier 28.6 ± 0.4 kcal/mol

C1=C[CH:4]=[CH:3]C1.C1=[CH:1]C[CH2:2]1>>C1=C[C@H:4]([C@H:1]2C=[CH:2]C2)[CH2:3]C1
broken C2–H5; formed C1–C4, H5–C3
energy change -20.5 ± 0.4 kcal/mol, barrier 36.9 ± 0.4 kcal/mol

C1=[CH:1]CC1.C1=[CH:2]C[CH:3]=C1>>C1=C[CH:3]([C:1]2=CCC2)C[CH2:2]1
broken C1–H4; formed C1–C3, H4–C2
energy change -22.8 ± 0.4 kcal/mol, barrier 58.7 ± 0.5 kcal/mol

C1=C(C[C:1]#[CH:2])CC1.C1=[CH:3]C[CH:4]=C1>>C1=C[C@H:4]2C[C@@H:3]1[C:1](CC1=CCC1)=[CH:2]2
formed C1–C3, C2–C4
energy change -32.7 ± 0.5 kcal/mol, barrier 22.6 ± 0.5 kcal/mol

C#CC[C:2]1=[CH:1]CC1.C1=C[CH:4]=C[CH2:3]1>>C#CC[C@@H:2]1CC[C@H:1]1[CH:4]1C=C[CH:3]=C1
broken C3–H5; formed C1–C4, C2–H5
energy change -28.2 ± 0.5 kcal/mol, barrier 29.6 ± 0.5 kcal/mol

C#CC[C:1]1=C[CH2:2]C1.C1=C[CH:4]=[CH:3]C1>>C#CC[C@@:1]1([C@H:4]2C=CC[CH2:3]2)C=[CH:2]C1
broken C2–H5; formed C1–C4, H5–C3
energy change -19.2 ± 0.5 kcal/mol, barrier 36.3 ± 0.5 kcal/mol

C1=[CH:3]C[CH:4]=C1.Clc1cc[c:1](C2=CCC2)[cH:2]c1>>ClC1=C[C@H:2]2[C@@:1](C3=CCC3)(C=C1)[C@@H:3]1C=C[C@H:4]2C1
formed C1–C3, C2–C4
energy change 7.7 ± 1.1 kcal/mol, barrier 30.3 ± 1.2 kcal/mol

C1=[CH:3]C[CH:4]=C1.c1cc([C:2]2=[CH:1]CC2)ccn1>>C1=C[C@@H:4]2C[C@H:3]1[C@:2]1(c3ccncc3)CC[C@@H:1]12
formed C1–C4, C2–C3
energy change -27.0 ± 1.1 kcal/mol, barrier 15.9 ± 1.1 kcal/mol

C1=C(c2c[cH:1]nc[cH:2]2)CC1.C1=C[CH:3]=[CH:4]C1>>C1=C[C@@H:3]2[C@H:2]3C=N[C@H:1](C=C3C3=CCC3)[C@@H:4]2C1
formed C1–C4, C2–C3
energy change -5.9 ± 1.1 kcal/mol, barrier 25.7 ± 1.1 kcal/mol